Loss of bromomethane: 5 computed examples (electronic energies, gas phase; products apart; closed-shell steps only; machine-learned potential)

barrier, reaction energy in kJ/mol
C=C[C@@](Cl)(C=S)[C@H](Br)OC>>C=CC(Cl)(C=O)C=S.CBr  295 ± 3  28 ± 3
N#CC(O)(F)CBr>>CBr.N#CC(=O)F  385 ± 2  43 ± 2
N#Cc1ccc(C(O)(C#N)CBr)cc1>>CBr.N#CC(=O)c1ccc(C#N)cc1  392 ± 4  56 ± 4
N#CC(O)(CO)CBr>>CBr.N#CC(=O)CO  401 ± 2  73 ± 2
N#CC(O)CBr>>CBr.N#CC=O  418 ± 2  87 ± 2